Easiest reactions found, calculated (electronic energies, gas phase; reactants and products apart; ±3 kJ/mol)

reaction, barrier, reaction energy (kJ/mol)
C=COC.COC(=O)OCC#N >> COCCN=C=COC(=O)OC  218  54
C=COC.COC(=O)OCC#N >> COC(=O)O[C@H](C#N)[C@H](C)OC  294  -99
CN.COC(=O)OCCN >> CNC(O)(OC)OCCN  188  24
CN.COC(=O)OCCN >> CNC.NCCOC(=O)O  263  -15
CN.COC(=O)OCCN >> C.C=N.NCCOC(=O)O  334  29
CN.COC(=O)OCCN >> CO.NCCOC(=O)CN  371  23
C=CCOC(=O)OC.CN >> C=CCO.CNC(=O)OC  152  -21
C=CCOC(=O)OC.CN >> C=CCOC(=O)NC.CO  183  -17
C=CCOC(=O)OC.CN >> CNCCCOC(=O)OC  195  -83
C=CCOC(=O)OC.CN >> CNC(C)COC(=O)OC  218  -95
CN.COC(=O)OCC(=O)O >> CNC(O)(O)COC(=O)OC  132  -15
CN.COC(=O)OCC(=O)O >> CNC(=O)OC.O=C(O)CO  137  -33
CN.COC(=O)OCC(=O)O >> CNC(=O)OCC(=O)O.CO  157  -16
CN.COC(=O)OCC(=O)O >> CNC(O)(OC)OCC(=O)O  172  16